Isomers, calculated energies in kJ/mol (gas phase, no zero-point energy; best shapes found; machine-learned potential, ±3 kJ/mol)

CC1NCN=[PH2]O1 < CC(O)NCN=P < CC1NCN(P)O1 < C/C=N/CN(O)P < C=NC(C)ONP
0, 52, 162, 197, 207

---

C=C1C[BH-](C=O)[NH2+]C1=N < C=C1CBCON=C1N < C=C1CBCONC1=N < CC12CB1CONC2=N < C=C1C[BH-]=CO[NH2+]C1=N
0, 222, 227, 312, 406

---

B[C@@H]1C[C@H]2OC=C[C@H]2C1=O < BC(C=O)Cc1ccco1 < [BH3-]C(C#[O+])Cc1ccco1 < [BH3-][C@@H]1C=C2OC=C[C@H]2C1=[OH+]
0, 13, 79, 177

---

C=C(CNN)/C(F)=N/C < C=N/C(F)=C(/C)CNN < CC1(CNN)CN=C1F
0, 23, 30